Isomers by computed energy, kcal/mol (gas phase, electronic energies; best shapes found; from a machine-learned potential)

CCN([SiH2]O)[C@H]1CS[C@H]1C  0.0
C=CC(CS)N(CC)[SiH2]O  6.1 ± 0.7
CC/N=C\CSC(C)[SiH2]O  17.9 ± 0.7

[O-]/C(=C\C(F)F)CO  0.0
O=C(C[O-])CC(F)F  17.5 ± 0.6
[O-]/C=C(/O)CC(F)F  18.7 ± 0.6
[O-]/C(=C/O)CC(F)F  19.0 ± 0.6
O=[C-]COCC(F)F  57.4 ± 0.6

C=C([O-])C(O)O  0.0
CC(=O)C([O-])O  1.4 ± 0.3
CC([O-])(O)C=O  1.6 ± 0.3
CC([O-])=C(O)O  15.6 ± 0.3

C#CCC(O)C(=C)[O-]  0.0
C#CCC([O-])C(C)=O  9.0 ± 0.3
[C-]#CCC(O)C(C)=O  10.3 ± 0.3
CC(=O)C1C[C-]=CO1  11.5 ± 0.4
C#CC/C(O)=C(/C)[O-]  11.9 ± 0.3
[CH-]=C=CC(O)C(C)=O  12.5 ± 0.3
[CH-]=C1CC(C(C)=O)O1  35.5 ± 0.4

O=C(CCO)C([O-])O  0.0
[O-]/C(=C\CO)C(O)O  0.0
[O-]C(CCO)=C(O)O  11.6 ± 0.3

C#CCCC(=O)[C@H]([O-])[C@@H]1CO1  0.0
[CH-]=C1CCC(=O)[C@@H]([C@@H]2CO2)O1  15.3 ± 0.5
C#CCCC(=O)C(O)[C-]1CO1  24.8 ± 0.5